Computed activation energies (electronic energies, gas phase; closed-shell steps only)

reaction, barrier (kJ/mol)
CC(C)COCOCCl>>COCC(C)C.O=CCl,281 ± 3
CC(C)COCOCCl>>C=C(C)C.OCOCCl,310 ± 3
CC(C)COCOCCl>>CC(C)(C)OCOCCl,362 ± 3
CC(C)COCOCCl>>CC(C)C.O=COCCl,382 ± 9
C=CCOCOCC#N>>C=CCOCC#N.C=O,264 ± 3
C=CCOCOCC#N>>C=CCOC1N[C]CO1,353 ± 3